Isomers by computed energy, kcal/mol (gas phase, electronic energies; best shapes found; machine-learned potential, ±0.5 kcal/mol)

| isomer | energy |
|---|---|
| CC1CC=C(O)C1=O | 0.0 |
| C=CC(=O)/C(O)=C\C | 24.7 |
| C=C/C(O)=C1/OC1C | 59.5 |

| isomer | energy |
|---|---|
| O[C@]1(CBr)CCC[C@H]1Cl | 0.0 |
| O=C(CBr)CCCCCl | 8.2 |
| CCCC(Cl)C(=O)CBr | 9.7 |